Lowest calculated barriers found (electronic energies, gas phase; relative to separate molecules; closed-shell steps only; machine-learned potential, ±0.8 kcal/mol)

reaction, barrier, reaction energy (kcal/mol)
C/C=C/CCO.C[C@]1(Cl)O[C@@H]1Br>>C/C=C/CC[OH+][C-](Br)C(C)(O)Cl  63.4  +39.5
C/C=C/CCO.C[C@]1(Cl)O[C@@H]1Br>>C[C@H](CCCO)C[C@]1(Cl)O[C@@H]1Br  87.9  -20.8